Calculated reactions (electronic energies, gas phase; relative to separate molecules; closed-shell steps only; from a machine-learned potential, ±3 kJ/mol)

# CC(=O)Cl.Nc1ccccc1
- CC(=O)Nc1ccccc1.Cl: activation energy 52 kJ/mol
- CC(O)(Cl)Nc1ccccc1: activation energy 139 kJ/mol  (addition)
- C=C(Cl)OC1C=CC=C(N)C1: activation energy 237 kJ/mol  (addition)
- C=C(Cl)OC1C=CC(N)=CC1: activation energy 260 kJ/mol  (addition)
- C[C@H](Cl)O[C@H]1C=CC=CC1=N: activation energy 267 kJ/mol  (addition)
- C[C@H](Cl)O[C@@H]1C=CC=CC1=N: activation energy 268 kJ/mol  (addition)

# N#CCCC(=O)Cl.Nc1ccccc1
- Cl.N#CCCC(=O)Nc1ccccc1: activation energy 43 kJ/mol
- NC1(N=C=CCC(=O)Cl)C=CC=CC1: activation energy 236 kJ/mol  (addition)
- N#CC/C=C(/Cl)OC1C=CC(N)=CC1: activation energy 242 kJ/mol  (addition)
- N#C[C@H](CC(=O)Cl)[C@@H]1C=CCC=C1N: activation energy 294 kJ/mol  (addition)
- N[C@H]1C=CC=C[C@@H]1N=C=CCC(=O)Cl: activation energy 295 kJ/mol  (addition)

# CC#CCC(=O)Cl.FB(F)F
- CC#CCC(F)(Cl)OB(F)F: activation energy 105 kJ/mol
- CC#CCC(=O)F.FB(F)Cl: activation energy 107 kJ/mol
- C/C(F)=C(\CC(=O)Cl)B(F)F: activation energy 139 kJ/mol

# FB(F)F.O=C(Cl)Cc1ccncc1
- FB(F)O[C@H](Cl)[C@H](F)c1ccncc1: activation energy 223 kJ/mol
- F[B-](F)(F)/[O+]=C(\CCl)c1ccncc1: activation energy 282 kJ/mol

# FB(F)F.O=C(Cl)CCF
- FB(F)Cl.O=C(F)CCF: activation energy 103 kJ/mol
- FCCC(F)(Cl)OB(F)F: activation energy 108 kJ/mol

# CC(=O)OCC(=O)Cl.FB(F)F
- CC(=O)OB(F)F.O=C(Cl)CF: activation energy 256 kJ/mol

# FB(F)F.O=C(Cl)CCCl
- FB(F)Cl.O=C(F)CCCl: activation energy 103 kJ/mol
- FB(F)OC(F)(Cl)CCCl: activation energy 113 kJ/mol

# COCCC(=O)Cl.FB(F)F
- COCCC(F)(Cl)OB(F)F: activation energy 116 kJ/mol
- F[B-](F)(F)[OH+]C1(Cl)CCOC1: activation energy 283 kJ/mol